Loss of hydrogen bromide: 10 computed examples (electronic energies, gas phase; products apart; closed-shell steps only; from a machine-learned potential)

barrier, reaction energy in kJ/mol
C[C@@]1(Cl)OCN[C@@H]1Br | Br.CC1(Cl)C=NCO1 | 87 ± 2 | 32 ± 3
NC(=C=C(Br)CS)CCF | Br.N/C(C#CCS)=C/CF | 109 ± 3 | 83 ± 3
C[C@@]1(Br)P[C@@H]1C#CN | Br.CC(=P)C=C=C=N | 157 ± 9 | 64 ± 3
C/N=C(/C=S)C(S)Br | Br.C=N/C(C=S)=C\S | 192 ± 2 | 43 ± 2
C/C=C(Br)\C=C(/C)P(C)N | Br.C=C(C=C=CC)P(C)N | 206 ± 3 | 130 ± 3
CC[C@@]1([C@@H](C)Br)C=N1 | Br.C=CC1(CC)C=N1 | 212 ± 2 | 95 ± 2
CC(=O)[C@@](C)(Br)[C@@H](C)O | Br.C=C(C(C)=O)C(C)O | 226 ± 3 | 81 ± 3
N=C1CCC(Br)C1=N | Br.N=C1C=CCC1=N | 254 ± 3 | 66 ± 2
C=C1C(Br)=CC/C1=C(/C)Br | Br.C=C=C1CC=C(Br)C1=C | 266 ± 3 | 138 ± 3
C=C/N=C(\Br)C(C)CCl | Br.C=C/N=C1/[C@@H](C)[C@@H]1Cl | 331 ± 3 | 197 ± 3